Addition: 15 computed examples (electronic energies, gas phase; relative to separate molecules; closed-shell steps only; from a machine-learned potential, ±0.03 eV)

barrier, reaction energy in eV
C/C(N)=C/Cl.O=C(O)C1=NS1 | CC(=N)[C@@H](Cl)[C@]1(C(=O)O)NS1 | 1.02 | -1.45
C/C=C/NCC.F/C(Br)=C/S | CC/N=C/[C@@H](C)[C@H](S)[C@H](F)Br | 1.36 | -1.35
CN(N)C(=O)O.NC(=S)/C=C\Cl | CN(N)C(=O)OC(Cl)CC(N)=S | 1.40 | -0.68
CC(NS)SN.NC1(S)C=CC1 | C[C@@H](NS[C@H]1C[C@](N)(S)C1)SN | 1.46 | -1.31
C=C1[SiH2]C1F.CN1NC1C=N | CN1NC1CNCC1=C(F)[SiH2]1 | 1.54 | -0.98
C#CC(=N)OC.CCN=C=S | C/C=N\C(=S)/C=C/C(=N)OC | 1.57 | -1.33
CC1NSSS1.CNC#CCN | CN[C][C@@H](CN)N1SSS[C@@H]1C | 1.67 | -0.26
C=NCOCO.CC1=CN1N | C=NCOCOC1(C)CN1N | 1.70 | -2.04
CC(=N)C1CC1.NCC=C=S | CC(N)(C(=S)/C=C/N)C1CC1 | 1.72 | -1.38
CC1=C(O)SC1.N=C=C1COC1 | CC1=CSC1(O)C1(C=N)COC1 | 1.77 | -1.72
C=C=CN(C)S.CC#CCSC | C#CC(/C(=C/C)CSC)N(C)S | 1.83 | -1.46
CC1=C(C=S)C1.N=C(O)C(=O)S | C[C@@]1([C@](O)(S)C(=N)O)CC1=C=S | 1.96 | -0.75
Br/C=C1\OCS1.C/C=N/OC | C=CN(OC)[C@@H](Br)[C@@H]1OCS1 | 2.27 | -0.24
C/C=C\C(C)Br.COC[SiH3] | COC[SiH2][C@@H](C)C[C@H](C)Br | 2.75 | -1.21
CCNP.NCC=C=CO | NCC(/C=C\O)CCNP | 3.85 | -1.70